Calculated start, saddle point and product (gas phase, no zero-point energy; ±0.6 kcal/mol)

CCN/C(S)=C(\C)CC → CC[NH2+]/C([S-])=C(\C)CC ([1,3] hydrogen shift)

Reactant (Å):
C 2.170 2.924 -0.753
C 0.804 2.381 -0.386
N 0.759 0.942 -0.648
C -0.454 0.269 -0.414
S -1.788 0.801 -1.456
C -0.608 -0.719 0.487
C 0.499 -1.058 1.453
C -1.828 -1.592 0.568
C -1.523 -3.045 0.206
H 2.221 3.995 -0.564
H 2.952 2.444 -0.164
H 2.380 2.744 -1.805
H 0.031 2.855 -0.987
H 0.576 2.603 0.664
H 1.518 0.473 -0.174
H -1.027 0.958 -2.547
H 0.080 -1.478 2.367
H 1.188 -1.802 1.046
H 1.082 -0.180 1.731
H -2.611 -1.216 -0.088
H -2.222 -1.551 1.588
H -2.417 -3.661 0.286
H -1.153 -3.111 -0.816
H -0.766 -3.470 0.866

Transition state (Å), 26.9 kcal/mol above it:
C 1.997 2.962 -0.689
C 0.794 2.161 -0.238
N 0.713 0.895 -0.985
C -0.476 0.072 -0.687
S -1.470 0.387 -2.096
C -0.610 -0.704 0.396
C 0.456 -0.848 1.443
C -1.855 -1.528 0.577
C -1.611 -3.016 0.334
H 2.035 3.913 -0.163
H 2.924 2.428 -0.482
H 1.948 3.163 -1.759
H -0.137 2.687 -0.445
H 0.831 1.958 0.833
H 1.584 0.372 -0.940
H 0.052 1.029 -2.121
H 0.055 -0.625 2.433
H 0.831 -1.874 1.476
H 1.311 -0.194 1.275
H -2.622 -1.168 -0.107
H -2.232 -1.382 1.594
H -2.530 -3.586 0.470
H -1.256 -3.180 -0.683
H -0.868 -3.418 1.023

Product (Å), at +13.8 kcal/mol:
C 1.857 3.031 -0.724
C 0.675 2.184 -0.303
N 0.772 0.813 -0.874
C -0.488 0.001 -0.672
S -1.557 0.256 -1.979
C -0.556 -0.736 0.456
C 0.516 -0.852 1.502
C -1.788 -1.566 0.690
C -1.666 -2.951 0.056
H 1.757 4.033 -0.310
H 2.798 2.613 -0.366
H 1.903 3.120 -1.808
H -0.270 2.573 -0.675
H 0.609 2.068 0.776
H 1.596 0.333 -0.520
H 0.827 0.880 -1.894
H 0.160 -0.471 2.462
H 0.782 -1.900 1.660
H 1.442 -0.320 1.278
H -2.647 -1.050 0.263
H -1.956 -1.664 1.766
H -2.550 -3.555 0.261
H -1.559 -2.852 -1.023
H -0.797 -3.487 0.442

Changing bonds at start, saddle and product (Å; atoms numbered as listed): S5-H16 1.34, 1.65, 2.47; N3-H16 2.61, 1.32, 1.02